Easiest calculated reactions found for FC(F)C1CO1, by partner (gas phase, no zero-point energy; relative to separate molecules; closed-shell steps only)

dimethylamine: CN(C)C(CO)C(F)F, barrier 44.4 ± 0.6 kcal/mol, ΔE -33.0 ± 0.6 kcal/mol
hydrogen fluoride: OCC(F)C(F)F, barrier 48.3 ± 0.5 kcal/mol, ΔE -25.1 ± 0.5 kcal/mol
hydroxylamine: NOCC(O)C(F)F, barrier 48.4 ± 0.6 kcal/mol, ΔE -29.4 ± 0.6 kcal/mol
methanol: COC(CO)C(F)F, barrier 51.5 ± 0.6 kcal/mol, ΔE -28.7 ± 0.6 kcal/mol
trimethylphosphine: C[PH](C)(C)O/C=C\C(F)F, barrier 56.7 ± 2.1 kcal/mol, ΔE -11.7 ± 0.7 kcal/mol